Easiest calculated reactions found for CC(C)(C)CBr, by partner (gas phase, electronic energies; reactants and products apart; closed-shell steps only; from a machine-learned potential)

acetic acid: CC(C)(C)C(Br)C(C)(O)O, barrier 79.1 ± 0.7 kcal/mol, ΔE 6.9 ± 0.7 kcal/mol
dimethylborane: CB(C)C(Br)C(C)(C)C.[H][H], barrier 33.3 ± 0.6 kcal/mol, ΔE 2.2 ± 0.6 kcal/mol
methyl azide: C/N=[N+](/Br)[N-]CC(C)(C)C, barrier 56.0 ± 0.8 kcal/mol, ΔE 28.1 ± 0.7 kcal/mol
diazomethane: C/N=N\CC(C)(C)CBr, barrier 45.5 ± 2.1 kcal/mol, ΔE -8.5 ± 0.6 kcal/mol
methyl vinyl ether: CO[C@H](C)[C@H](Br)C(C)(C)C, barrier 82.7 ± 0.7 kcal/mol, ΔE -19.0 ± 0.7 kcal/mol
hydroxyborane: CC(C)(CBr)CBO.[H][H], barrier 47.0 ± 0.6 kcal/mol, ΔE 3.6 ± 0.6 kcal/mol
hydroxylamine: Br.CC(C)(C)CON, barrier 53.9 ± 0.6 kcal/mol, ΔE 5.4 ± 0.6 kcal/mol
silane: CC(C)(C)C.[SiH3]Br, barrier 66.2 ± 0.5 kcal/mol, ΔE -33.0 ± 0.5 kcal/mol